[1,4] shift of a group, calculated (electronic energies, gas phase; closed-shell steps only)

barrier in kcal/mol
- O=C1C=C(c2ccco2)C([O-])(F)O1 → O=C1OC([O-])=C/C1=C1\OC=CC1F: 24.5 ± 0.9
- OC1=CCNN[C]1 → N=C=C(O)C1CN1: 36.5 ± 2.1
- C[BH-](C)[NH2+]CC(=O)O → CB[NH2+]CC(C)([O-])O: 60.0 ± 0.6
- CC#CC(C=[N+]([O-])[O-])SC → CC#CC(/C=N/[O-])S(C)=O: 67.0 ± 0.8